Isomers by computed energy, kcal/mol (gas phase, electronic energies; best shapes found; ±0.6 kcal/mol)

C[C@H]1CCO[C@H]1CS < C=CCCOC(C)S < C=CCCOCCS < SCCOCC1CC1
0, 17, 20, 26

---

C=NC(CN)c1ccccc1 < NCN1CC1c1ccccc1 < N/C=N/C/C=C1\C=CC=CC1
0, 10, 19

---

C/[NH+]=C\[BH2-]CC(C)=O < CNC1BC(C)(C)O1 < C=[NH+]C1[BH2-]C(C)(C)O1
0, 23, 38

---

FCC1=NCCO1 < FC1C=NCCO1 < O=C/C=N\CCF ≈ C=C/N=C\C(O)F < O=CCN/C=C/F
0, 4, 16, 16, 17